Easiest reactions found, calculated (gas phase, no zero-point energy; relative to separate molecules; products apart, ions in contact; from a machine-learned potential)

N=C=NC[N+](=O)[O-].[CH2-][S+](C)C

| product | barrier (kcal/mol) | reaction energy (kcal/mol) | kind |
|---|---|---|---|
| C[S+](C)C.[N-]=C=NC[N+](=O)[O-] | -6.9 ± 0.8 | -22.6 ± 0.8 | hydrogen transfer between molecules |
| C=O.CSC.N=C=NCN=O | 27.4 ± 0.8 | -34.5 ± 0.8 | loss of formaldehyde |
| C[S+](C)CCN=C=[N-].O=NO | 31.6 ± 0.8 | -16.8 ± 0.8 |  |

FC1SNC(Cl)=C1Br

| product | barrier (kcal/mol) | reaction energy (kcal/mol) | kind |
|---|---|---|---|
| F[S+]1C=C(Br)[C-](Cl)N1 | 35.0 ± 0.6 | -2.4 ± 0.6 | [1,2] shift of a group |
| N=C(Cl)[C@]1(Br)S[C@@H]1F | 51.4 ± 2.1 | 3.4 ± 0.6 | [1,3] shift of a group |
| Fc1snc(Cl)c1Br.[H][H] | 71.8 ± 0.6 | 14.5 ± 0.6 | loss of hydrogen |
| Cl.FC1SN=C=C1Br | 80.5 ± 0.6 | 72.1 ± 2.1 | loss of hydrogen chloride |